Lowest calculated barriers found (gas phase, no zero-point energy; relative to separate molecules; products apart, ions in contact; closed-shell steps only)

Reactions of CNOC#CS.N/C=C/OCBr

| product | reaction energy (kcal/mol) | barrier (kcal/mol) |
|---|---|---|
| CNOC(=C=S)C(N)COCBr | -41.9 ± 0.8 | 14.0 ± 0.8 |
| CNOC(=C=S)C(CN)OCBr | -42.7 ± 0.8 | 19.8 ± 0.8 |

---

Reactions of C=CC(ON)B(S)CC

| product | reaction energy (kcal/mol) | barrier (kcal/mol) |
|---|---|---|
| CCB1SCCC1ON | -19.3 ± 0.6 | 64.3 ± 0.6 |

---

Reactions of Cc1[nH]cnc1Br.S/C=C1\C[SiH2]1

| product | reaction energy (kcal/mol) | barrier (kcal/mol) |
|---|---|---|
| C[C@@H]1NC=N[C@@]1(Br)[C@]1(C=S)C[SiH2]1 | -20.2 ± 0.9 | 29.4 ± 0.9 |

---

Reactions of CNNC(C)/N=C/N

| product | reaction energy (kcal/mol) | barrier (kcal/mol) |
|---|---|---|
| CNNC(C)NC=N | -1.3 ± 0.6 | 49.9 ± 0.6 |
| C/C=N/NC.N=CN | 11.2 ± 0.6 | 60.6 ± 0.6 |
| C=N.CC(N)/N=C/N | -3.5 ± 0.6 | 73.3 ± 0.6 |

---

Reactions of COC1SN1C.CSC1CNO1

| product | reaction energy (kcal/mol) | barrier (kcal/mol) |
|---|---|---|
| C/N=C\OC.C[S+]1[CH-]CNOS1 | 13.0 ± 0.9 | 49.6 ± 2.2 |

---

Reactions of C=C(CCS)SN

| product | reaction energy (kcal/mol) | barrier (kcal/mol) |
|---|---|---|
| C=C(C)SN.C=S | 26.7 ± 0.5 | 37.1 ± 0.5 |
| C[C-]1CCS[S+]1N | 22.4 ± 0.5 | 37.6 ± 0.6 |
| C=CC(=C)SN.S | 19.4 ± 0.5 | 71.8 ± 0.6 |

---

Reactions of CC(O)OC(=O)CCl

| product | reaction energy (kcal/mol) | barrier (kcal/mol) |
|---|---|---|
| CC=O.O=C(O)CCl | 14.2 ± 0.6 | 20.8 ± 0.6 |

---

Reactions of CC(O)P(CF)CS

| product | reaction energy (kcal/mol) | barrier (kcal/mol) |
|---|---|---|
| C=P(F)(CS)C(C)O | -12.8 ± 0.6 | 60.3 ± 0.6 |
| C=P(S)(CF)C(C)O | 13.6 ± 0.6 | 65.3 ± 2.1 |
| C=CP(CF)CS.O | 11.6 ± 0.6 | 70.5 ± 0.6 |
| CC(O)P(S)CCF | -17.6 ± 0.6 | 75.1 ± 0.6 |

---

Reactions of C[C@@H]1C=CC=N[C@@]1(C)O

| product | reaction energy (kcal/mol) | barrier (kcal/mol) |
|---|---|---|
| CC(=O)C(C)/C=C\C=N | 8.8 ± 0.6 | 43.5 ± 0.7 |
| C\C=C/C=C\N=C(/C)O | 7.0 ± 0.6 | 48.4 ± 0.6 |
| CC1=NC=C[C@H](O)[C@H]1C | 2.3 ± 0.6 | 50.6 ± 0.6 |
| C[C@@H]1C=CN=C(O)[C@@H]1C | -8.7 ± 0.6 | 52.8 ± 0.6 |
| Cc1cccnc1C.O | -16.7 ± 0.6 | 54.7 ± 0.6 |
| C[C@@H]1CC=CN2C[C@]12O | 20.6 ± 0.7 | 65.1 ± 0.6 |
| CN1C=CC=CC1(C)O | 3.1 ± 0.6 | 72.5 ± 0.6 |

---

Reactions of CC1=C=NC(N)=C1

| product | reaction energy (kcal/mol) | barrier (kcal/mol) |
|---|---|---|
| C/C(C#N)=C/[C]N | -21.6 ± 2.1 | 10.0 ± 2.1 |
| CC1=CC(=N)N[C]1 | -24.6 ± 2.1 | 33.7 ± 2.1 |

---

Reactions of C=C1CC(N)(F)C1=C

| product | reaction energy (kcal/mol) | barrier (kcal/mol) |
|---|---|---|
| C=C1CC(=N)C1=C.F | 13.5 ± 0.6 | 44.6 ± 0.6 |
| C=C1C=C(N)C1=C.F | 13.9 ± 0.6 | 48.0 ± 0.6 |
| C=C=C(C)CC(=N)F | -0.7 ± 0.6 | 64.7 ± 0.6 |
| NC1(F)CC2=C1CC2 | 39.1 ± 0.6 | 68.6 ± 0.6 |
| C=CC(=C)CC(=N)F | -12.9 ± 0.6 | 70.8 ± 0.6 |

---

Reactions of CCCC(=C=NOC)N=O

| product | reaction energy (kcal/mol) | barrier (kcal/mol) |
|---|---|---|
| CCCC(C#N)=[N+]=O.C[O-] | 2.1 ± 2.1 | 20.7 ± 2.2 |
| C=O.CCCC(C#N)N=O | -40.5 ± 0.7 | 22.1 ± 2.1 |
| CC/C=C(\C=N\OC)N=O | -17.3 ± 0.7 | 67.9 ± 2.1 |